Loss of chloride, calculated reaction energy (gas phase, no zero-point energy; products in contact)

reaction energy in kcal/mol
[O-]CCC(Cl)c1ccc(Cl)cc1 → Clc1ccc(C2CCO2)cc1.[Cl-]: -21.9 ± 0.8
C=CC(Cl)CC[O-] → C=C/C=C/CO.[Cl-]: -31.9 ± 0.5
[O-]CCC(Cl)C(F)(F)F → FC(F)(F)C1CCO1.[Cl-]: -23.4 ± 0.6
Nc1ccc(C(Cl)CC[O-])cc1 → Nc1ccc(C2CCO2)cc1.[Cl-]: -22.3 ± 0.8
[O-]CCC([SiH3])Cl → OC/C=C/[SiH3].[Cl-]: -33.7 ± 0.4
CC(Cl)CC[O-] → CC1CCO1.[Cl-]: -21.8 ± 0.4
C#CC(Cl)CC[O-] → C#CC1CCO1.[Cl-]: -23.0 ± 0.5